Computed reactions, easiest found (gas phase, electronic energies; products apart; closed-shell steps only; machine-learned potential)

O=C1[C@@H]2CS[C@@]1(F)O2
1. O=C=C(F)SCC=O; reaction energy 0.24 ± 0.03 eV, barrier 1.80 ± 0.02 eV
2. O=C=CCSC(=O)F; reaction energy -1.25 ± 0.03 eV, barrier 1.82 ± 0.09 eV
3. O=C1SC[C@@H]2O[C@]12F; reaction energy -0.72 ± 0.03 eV, barrier 2.08 ± 0.03 eV
4. O=C(F)C(=O)C1CS1; reaction energy -1.13 ± 0.03 eV, barrier 2.09 ± 0.02 eV
5. O=C(C(F)=S)C1CO1; reaction energy 0.42 ± 0.03 eV, barrier 3.02 ± 0.03 eV
6. [O-]C1=C2C[S+]2C1(O)F; reaction energy 1.75 ± 0.02 eV, barrier 3.26 ± 0.03 eV
7. O=C[C@]12CS[C@@]1(F)O2; reaction energy 0.53 ± 0.03 eV, barrier 4.72 ± 0.09 eV
C[C@@H]1[C@H]2SP[C@H]([C@@H]2O)C1(C)C
1. C[C@@H]1[C@H](C=O)SPCC1(C)C; reaction energy 0.44 ± 0.03 eV, barrier 3.77 ± 0.03 eV
2. C[C@@H]1CSP[C@H](C=O)C1(C)C; reaction energy 0.34 ± 0.03 eV, barrier 3.77 ± 0.03 eV
C=C(N)N(CCl)COCCC
1. CCCOCN(CCl)C(C)=N; reaction energy -0.33 ± 0.03 eV, barrier 2.52 ± 0.03 eV  ([1,3] hydrogen shift)
2. C=O.CCCC/C(N)=N/CCl; reaction energy 0.07 ± 0.03 eV, barrier 3.62 ± 0.03 eV  (loss of formaldehyde)
3. CC[C@@H]1C[C@H](N)N(CCl)CO1; reaction energy -0.57 ± 0.03 eV, barrier 4.94 ± 0.04 eV
CC1CSSN1
1. CC(C[S-])[NH+]=S; reaction energy 1.92 ± 0.09 eV, barrier 2.11 ± 0.09 eV  (ring opening)
2. CC(CS)N=S; reaction energy 1.39 ± 0.09 eV, barrier 2.55 ± 0.02 eV
3. C=C(C)NSS; reaction energy 0.37 ± 0.02 eV, barrier 2.94 ± 0.09 eV
4. CC(C=S)NS; reaction energy 0.99 ± 0.02 eV, barrier 3.15 ± 0.09 eV
5. C=CCSSN; reaction energy 0.50 ± 0.02 eV, barrier 3.28 ± 0.02 eV
6. C.C1=NSSC1; reaction energy 0.61 ± 0.02 eV, barrier 4.44 ± 0.02 eV  (loss of methane)